Calculated relative energies of isomers, kcal/mol (gas phase, electronic energies; best shapes found; machine-learned potential, ±0.5 kcal/mol)

C/C=C(\C)C(O)C=C=O < C/C=C(\C)C(O)C#CO < C[C@@H]1C(O)=C2[C@H](O)[C@]21C
0, 32, 53

O=C(O)CCCl < CC(=O)OCCl < C=C(O)OCCl
0, 10, 36